Calculated barriers (gas phase, no zero-point energy; ±2 kJ/mol)

**CC1([SiH3])COC1=O**
* C=C(C)[SiH3].O=C=O, Ea = 173 kJ/mol  (retro-[2+2] cycloaddition)
* CC(=C=O)CO[SiH3], Ea = 186 kJ/mol
* C=O.CC([SiH3])=C=O, Ea = 238 kJ/mol  (retro-[2+2] cycloaddition)
* CC1([SiH3])CO1.[C-]#[O+], Ea = 360 kJ/mol  (loss of carbon monoxide)